Calculated start, saddle point and product (gas phase, no zero-point energy; machine-learned potential, ±0.6 kcal/mol)

C=C1CCSCC1(N)C#N → C=C1CCSCC1=N.[C-]#[NH+]

Reactant (Å):
C -0.94 0.49 1.84
C -0.29 0.44 0.67
C 0.88 1.30 0.34
C 2.19 0.50 0.36
S 1.99 -1.19 -0.29
C 0.53 -0.90 -1.30
C -0.70 -0.52 -0.44
N -1.65 0.18 -1.31
C -1.28 -1.76 0.13
N -1.79 -2.72 0.52
H -0.66 1.21 2.59
H -1.75 -0.20 2.07
H 0.96 2.12 1.05
H 0.74 1.74 -0.65
H 2.53 0.37 1.39
H 2.97 1.02 -0.20
H 0.70 -0.09 -2.01
H 0.34 -1.81 -1.85
H -2.47 0.44 -0.78
H -1.95 -0.43 -2.06

Transition state (Å), 52.2 kcal/mol above it:
C -1.01 0.74 1.70
C -0.27 0.70 0.59
C 0.98 1.49 0.33
C 2.24 0.62 0.34
S 1.96 -1.09 -0.22
C 0.51 -0.83 -1.26
C -0.62 -0.22 -0.50
N -1.82 -0.22 -0.99
C -1.21 -2.48 0.42
N -1.76 -3.09 -0.44
H -0.75 1.41 2.51
H -1.82 0.04 1.85
H 1.08 2.27 1.08
H 0.90 1.99 -0.64
H 2.62 0.51 1.35
H 3.02 1.08 -0.26
H 0.75 -0.15 -2.09
H 0.22 -1.80 -1.66
H -2.55 0.25 -0.48
H -2.10 -1.03 -1.54

Product (Å), at 23.8 kcal/mol:
C -0.89 1.53 1.61
C -0.18 1.05 0.59
C 1.09 1.68 0.11
C 2.31 0.83 0.45
S 2.07 -0.94 0.06
C 0.55 -0.84 -0.92
C -0.55 -0.21 -0.11
N -1.70 -0.78 -0.08
C -2.27 -4.25 -1.95
N -2.19 -3.23 -1.39
H -0.60 2.45 2.10
H -1.77 1.03 1.99
H 1.21 2.67 0.57
H 1.05 1.84 -0.97
H 2.51 0.87 1.52
H 3.19 1.19 -0.08
H 0.72 -0.28 -1.83
H 0.28 -1.86 -1.19
H -2.37 -0.24 0.47
H -2.08 -2.33 -0.89

Bond lengths, start to saddle to product (Å; atoms in order): C7–C9 1.48, 2.51, 4.76; N8–H20 1.01, 1.01, 1.79; N10–H20 3.45, 2.36, 1.03


C=NCC1=CN=CC1 → C=NCC1=CCN=C1 ([1,5] hydrogen shift)

Reactant (Å):
C -1.11 2.34 -1.33
N -0.69 1.80 -0.27
C -1.22 0.47 0.03
C -0.11 -0.51 0.17
C 0.10 -1.64 -0.52
N 1.28 -2.33 -0.12
C 1.81 -1.61 0.82
C 1.02 -0.38 1.14
H -1.82 1.87 -2.01
H -0.74 3.33 -1.59
H -1.92 0.12 -0.74
H -1.77 0.55 0.97
H -0.51 -2.06 -1.31
H 2.73 -1.91 1.30
H 0.69 -0.37 2.19
H 1.60 0.54 0.99

Transition state (Å), 27.8 kcal/mol above it:
C -1.30 2.27 -1.25
N -0.87 1.78 -0.17
C -1.30 0.43 0.15
C -0.13 -0.49 0.26
C 0.25 -1.49 -0.64
N 1.41 -2.09 -0.33
C 1.83 -1.50 0.82
C 0.88 -0.47 1.24
H -1.98 1.73 -1.92
H -1.00 3.27 -1.54
H -2.00 0.04 -0.59
H -1.83 0.48 1.11
H -0.28 -1.76 -1.54
H 2.69 -1.85 1.38
H 0.93 0.11 2.15
H 2.02 -0.24 0.60

Product (Å), at -0.7 kcal/mol:
C -1.92 1.76 -1.54
N -1.08 1.71 -0.60
C -1.19 0.59 0.33
C 0.07 -0.20 0.35
C 0.69 -0.84 -0.83
N 1.78 -1.47 -0.57
C 2.01 -1.31 0.86
C 0.88 -0.48 1.38
H -2.72 1.02 -1.67
H -1.87 2.58 -2.25
H -2.04 -0.06 0.06
H -1.38 1.00 1.32
H 0.28 -0.80 -1.83
H 2.07 -2.29 1.32
H 0.76 -0.17 2.40
H 2.99 -0.83 1.00

Bond lengths, start to saddle to product (Å; atoms in order): C8–H16 1.09, 1.33, 2.16; C7–H16 2.16, 1.29, 1.09